Loss of formaldehyde, calculated (gas phase, electronic energies; products apart; closed-shell steps only)

(reaction energy; eV)
C[C@H]1CC=C[C@H]1C=O → C=O.CC1C=CC=C1: +1.12 ± 0.01
COCc1ccc(N)cc1 → C=C1C=CC(N)=CC1.C=O: +1.73 ± 0.03
CC(C)(C)COCN → C=O.CC(C)(C)CN: +0.73 ± 0.02
FC(F)(F)OCOCBr → C=O.FC(F)(F)OCBr: +0.83 ± 0.03
CC(=O)COCCC#N → C=C=NCC(C)=O.C=O: +1.79 ± 0.03
OCCOCC1CO1 → C=O.COCC1CO1: +0.96 ± 0.01